Calculated reactions and barriers (gas phase, no zero-point energy; products apart; closed-shell steps only; machine-learned potential, ±0.5 kcal/mol)

CO[CH:1]1CC[C:2](=O)[CH2:3]1>>CO[C:1](CC[CH:2]=O)=[CH2:3]
broken C1–H4, C2–C3; formed C2–H4
barrier 75 kcal/mol; energy change 17 kcal/mol

COC1CCC(=[O:1])[CH2:2]1>>COC1CCC([OH:1])=[CH:2]1
broken C2–H3; formed O1–H3
barrier 76 kcal/mol; energy change 11 kcal/mol

COC1CC(=[O:2])[CH2:1]C1>>COC1CC([OH:2])=[CH:1]C1
broken C1–H3; formed O2–H3
barrier 76 kcal/mol; energy change 12 kcal/mol

CO[CH:1]1[CH2:2]CC(=[O:3])[CH2:4]1>>CO/[CH:1]=[CH:2]/CC([OH:3])=[CH2:4]
broken C1–C4, C2–H5; formed O3–H5
barrier 82 kcal/mol; energy change 26 kcal/mol

COC1C[CH2:1][C:2](=O)[CH2:3]1>>COC(C[CH:1]=[C:2]=O)[CH3:3]
broken C1–H4, C2–C3; formed C3–H4
barrier 88 kcal/mol; energy change 21 kcal/mol

C[O:1][CH:2]1CCC(=O)[CH2:3]1>>C[OH:1].O=C1CC[CH:2]=[CH:3]1
broken O1–C2, C3–H4; formed O1–H4
barrier 95 kcal/mol; energy change 13 kcal/mol